Easiest reactions found, calculated (gas phase, electronic energies; reactants and products apart; closed-shell steps only)

Reactant: O=CC(O)(F)C1=CSCO1
Product: F.O=CC(=O)C1=CSCO1
Barrier: 42.6 ± 0.7 kcal/mol
Reaction energy: +8.0 ± 0.7 kcal/mol

Reactant: O=CC(O)(F)C1=CSCO1
Product: O=C[C@@]1(F)O[C@]12CSCO2
Barrier: 57.0 ± 0.7 kcal/mol
Reaction energy: +13.6 ± 0.7 kcal/mol

Reactant: O=CC(O)(F)C1=CSCO1
Product: OC(O)/C(F)=C1\[C]SCO1
Barrier: 62.2 ± 0.7 kcal/mol
Reaction energy: +41.2 ± 0.7 kcal/mol

---

Reactant: C=CSC(C)SN
Product: C=CSN.CC=S
Barrier: 46.8 ± 0.5 kcal/mol
Reaction energy: +21.1 ± 0.5 kcal/mol

Reactant: C=CSC(C)SN
Product: C=CSC(C)=S.N
Barrier: 57.6 ± 0.5 kcal/mol
Reaction energy: +0.1 ± 0.5 kcal/mol

Reactant: C=CSC(C)SN
Product: C[C@@H]1SN[C@H](C)S1
Barrier: 58.8 ± 0.5 kcal/mol
Reaction energy: -17.8 ± 0.5 kcal/mol

Reactant: C=CSC(C)SN
Product: C[C@@H]1S[C@@H]1CSN
Barrier: 62.5 ± 0.5 kcal/mol
Reaction energy: -5.5 ± 0.5 kcal/mol

Reactant: C=CSC(C)SN
Product: CC(CC=S)SN
Barrier: 64.8 ± 2.1 kcal/mol
Reaction energy: -2.7 ± 0.5 kcal/mol

---

Reactant: CC[C@@]1(C)CCCC[C@@H]1N
Product: C.C/C=C1/CCCCC1N
Barrier: 94.8 ± 2.1 kcal/mol
Reaction energy: +18.5 ± 0.7 kcal/mol

Reactant: CC[C@@]1(C)CCCC[C@@H]1N
Product: CCC(C)CCCCC=N
Barrier: 99.3 ± 0.7 kcal/mol
Reaction energy: +16.9 ± 0.7 kcal/mol

Reactant: CC[C@@]1(C)CCCC[C@@H]1N
Product: C=C(CC)CCCCCN
Barrier: 106.8 ± 0.7 kcal/mol
Reaction energy: +22.1 ± 0.7 kcal/mol

---

Reactant: C[C@@H]1C(N)=CCN[C@]1(C)O
Product: CC(=O)C(C)/C(N)=C\CN
Barrier: 41.6 ± 0.7 kcal/mol
Reaction energy: +7.9 ± 0.7 kcal/mol

Reactant: C[C@@H]1C(N)=CCN[C@]1(C)O
Product: CC1=NCC=C(N)C1C.O
Barrier: 48.1 ± 0.7 kcal/mol
Reaction energy: +8.9 ± 0.7 kcal/mol

---

Reactant: C[C@@H](N)[C@](C)(F)C(C)(O)O
Product: CC(=O)[C@@](C)(F)[C@@H](C)N.O
Barrier: 46.2 ± 0.7 kcal/mol
Reaction energy: +11.0 ± 0.7 kcal/mol

Reactant: C[C@@H](N)[C@](C)(F)C(C)(O)O
Product: C=C(O)[C@@](C)(F)[C@@H](C)N.O
Barrier: 74.4 ± 0.7 kcal/mol
Reaction energy: +22.3 ± 0.7 kcal/mol

Reactant: C[C@@H](N)[C@](C)(F)C(C)(O)O
Product: CC(O)(O)C(C)(F)CCN
Barrier: 120.5 ± 0.7 kcal/mol
Reaction energy: +6.9 ± 0.7 kcal/mol

---

Reactant: O=c1ccso1
Product: O=C=CC=S=O
Barrier: 34.6 ± 0.4 kcal/mol
Reaction energy: +25.1 ± 0.4 kcal/mol

Reactant: O=c1ccso1
Product: O=C1OC1C=S
Barrier: 65.7 ± 2.0 kcal/mol
Reaction energy: +32.3 ± 0.4 kcal/mol

Reactant: O=c1ccso1
Product: O=C1C[C]SO1
Barrier: 65.7 ± 0.4 kcal/mol
Reaction energy: +38.3 ± 0.4 kcal/mol

Reactant: O=c1ccso1
Product: OC1=C=CSO1
Barrier: 78.5 ± 0.4 kcal/mol
Reaction energy: +53.1 ± 0.4 kcal/mol

Reactant: O=c1ccso1
Product: C#CC(=O)OS
Barrier: 97.0 ± 0.5 kcal/mol
Reaction energy: +46.1 ± 0.4 kcal/mol

---

Reactant: N#CC(O)(F)C=N
Product: N#C[C@@]1(F)O[C@@H]1N
Barrier: 28.9 ± 0.5 kcal/mol
Reaction energy: +13.6 ± 0.5 kcal/mol

Reactant: N#CC(O)(F)C=N
Product: F.N#CC(=O)C=N
Barrier: 53.2 ± 0.5 kcal/mol
Reaction energy: +10.1 ± 0.5 kcal/mol

Reactant: N#CC(O)(F)C=N
Product: N=CC1(O)N=C1F
Barrier: 62.8 ± 0.5 kcal/mol
Reaction energy: +33.8 ± 0.5 kcal/mol

Reactant: N#CC(O)(F)C=N
Product: N=CC(=O)F.[C-]#[NH+]
Barrier: 64.2 ± 0.5 kcal/mol
Reaction energy: +20.1 ± 0.5 kcal/mol

Reactant: N#CC(O)(F)C=N
Product: N=CN=C=C(O)F
Barrier: 84.5 ± 0.5 kcal/mol
Reaction energy: +38.7 ± 0.5 kcal/mol

---

Reactant: C#C/C(P)=C\C.C/N=C(\N)[C]O
Product: C#C[C@@]1(P)[C@@H](C)[C@@]1(O)/C(N)=N/C
Barrier: 8.7 ± 0.9 kcal/mol
Reaction energy: -53.7 ± 0.8 kcal/mol